Calculated reactions (electronic energies, gas phase; relative to separate molecules; closed-shell steps only)

reactant: CC1N=CO/C(=C/[CH3:1])C(=[O:2])S1
product: CC1N=COC(C=[CH2:1])=C([OH:2])S1
bonds: broken C1–H3; formed O2–H3
barrier: 40.4 ± 0.8 kcal/mol
reaction energy: 12.9 ± 0.8 kcal/mol

reactant: C/C=C1/O[CH:1]=N[CH:2](C)[S:3]C1=[O:4]
product: C/C=C1/O[CH:1](/N=[CH:2]/C)[O:4]C1=[S:3]
bonds: broken C2–S3; formed C1–O4
barrier: 41.9 ± 0.8 kcal/mol
reaction energy: 3.4 ± 0.8 kcal/mol

reactant: C/C=C1/O[CH:1]=N[CH:2](C)[S:3]C1=O
product: C/C=C1/O[CH:1](/N=[CH:2]\C)[S:3]C1=O
bonds: broken C2–S3; formed C1–S3
barrier: 47.2 ± 0.8 kcal/mol
reaction energy: -0.5 ± 0.8 kcal/mol

reactant: C/C=C1/OC=N[CH:1](C)[S:2][C:3]1=O
product: C/C=C(/O/C=N\[C:1](C)=[S:2])[CH:3]=O
bonds: broken C1–H4, S2–C3; formed C3–H4
barrier: 62.2 ± 0.8 kcal/mol
reaction energy: 13.6 ± 0.8 kcal/mol

reactant: CC1N=CO/C(=C/[CH3:1])[C:3](=O)[S:2]1
product: CC(/N=C\OC(C=[CH2:1])=[C:3]=O)[SH:2]
bonds: broken C1–H4, S2–C3; formed S2–H4
barrier: 67.1 ± 0.8 kcal/mol
reaction energy: 31.2 ± 0.8 kcal/mol

reactant: BC[CH2:1]C(C)S.CONC[C:3]#[CH:2]
product: BC[C@@H:1]([C@H](C)S)[C:3](CNOC)=[CH2:2]
bonds: broken C1–H4; formed C1–C3, H4–C2
barrier: 74.2 ± 2.2 kcal/mol
reaction energy: -37.4 ± 0.8 kcal/mol